Computed reactions, easiest found (gas phase, electronic energies; reactants and products apart; from a machine-learned potential)

reaction, barrier, reaction energy (kJ/mol)
CB(S)C=O.CC1=NC1CCl -> CB(S)[C@@H](O)[C@]1(C)N=C1CCl | 152 ± 3 | -71 ± 3
C#CC1(C)CN1.O=C1SNC1F -> C#C[C@@]1(C)CN1C(=O)[C@H](F)NS | 60 ± 4 | -100 ± 4
C#CC1(C)CN1.O=C1SNC1F -> CC1(/C=C/O[C-]2[S+]3NC23F)CN1 | 200 ± 4 | -17 ± 4
O=C1SCN1C(=S)Cl -> ClC1=NCS1.O=C=S | 148 ± 2 | +34 ± 2
O=C1SCN1C(=S)Cl -> O=C(Cl)SCN=C=S | 221 ± 2 | -13 ± 2
O=C1SCN1C(=S)Cl -> C=S.O=C=NC(=S)Cl | 238 ± 2 | +131 ± 2
O=C1SCN1C(=S)Cl -> O=C(N=C=S)SCCl | 323 ± 3 | -12 ± 2
C=C(C)P(F)C(=N)CBO -> C=C(C)PC(=N)CB(O)F | 208 ± 3 | -97 ± 3
C=C(C)P(F)C(=N)CBO -> C=C(C)PF.N#CCBO | 228 ± 3 | +60 ± 3
C=C(C)P(F)C(=N)CBO -> C=C(C)P(F)C1CB(O)N1 | 241 ± 3 | -82 ± 3
C=C(C)P(F)C(=N)CBO -> C#CC.N/C(CBO)=P/F | 285 ± 3 | +180 ± 3
C=C(C)P(F)C(=N)CBO -> CC1COBCC(=N)P1F | 297 ± 3 | -10 ± 3
C=C(C)P(F)C(=N)CBO -> C=C1CNC(CBO)P1F | 311 ± 9 | +1 ± 3
C=C(C)P(F)C(=N)CBO -> CC1CN=C(CBO)P1F | 352 ± 3 | -44 ± 3